Loss of ethylene: 4 computed examples (gas phase, electronic energies; relative to the pair in contact; products in contact; closed-shell steps only; ±0.5 kcal/mol)

barrier, reaction energy in kcal/mol
- CCS.[C-]#N → C#N.C=C.[SH-]: 39, +11
- CCS.C[S-] → C=C.CS.[SH-]: 40, +15
- CCS.O=P([O-])(O)O → C=C.O=P(O)(O)O.[SH-]: 51, +12
- CC(=O)CCS.[Cl-] → C=C.CC(=O)Cl.[SH-]: 70, +43